Easiest computed reactions found for N=C[N+](=O)[O-], by partner (gas phase, no zero-point energy; relative to separate molecules; products apart, ions in contact; machine-learned potential)

| partner | products | barrier (kJ/mol) | reaction energy (kJ/mol) |
|---|---|---|---|
| dimethylborane | C=N.CB(C)ON=O | 55 ± 2 | -172 ± 2 |
| hydroxyborane | O=[N+]([O-])CNBO | 90 ± 2 | -250 ± 2 |
| hydrogen chloride | NC(Cl)[N+](=O)[O-] | 103 ± 2 | -60 ± 2 |
| methanol | COC=N.O=NO | 135 ± 2 | -59 ± 2 |
| hydrogen sulfide | C#N.O=NO.S | 139 ± 2 | 4 ± 2 |
| trimethylamine | C=[N+](C)C.N=CN([O-])O | 200 ± 9 | 177 ± 9 |